Calculated reactions and barriers (electronic energies, gas phase; reactants and products apart; closed-shell steps only)

reactant: C1NC[CH:4]2[N:1]1[O:2][CH2:3]2
product: C1NC[CH:4]=[N:1]1.[O:2]=[CH2:3]
bonds: broken N1–O2, C3–C4
barrier: 36.8 ± 2.1 kcal/mol
reaction energy: -22.9 ± 0.5 kcal/mol

reactant: C1N[CH2:1][N:2]2C1C[O:3]2
product: C1N[C@@H:1]2[NH:2][C@H]1C[O:3]2
bonds: broken C1–H4, N2–O3; formed C1–O3, N2–H4
barrier: 54.0 ± 0.5 kcal/mol
reaction energy: -45.4 ± 0.5 kcal/mol

reactant: C1N[CH2:1][N:2]2C1C[O:3]2
product: C1N[CH:1]=[N:2]C1C[OH:3]
bonds: broken C1–H4, N2–O3; formed O3–H4
barrier: 113.5 ± 0.5 kcal/mol
reaction energy: -53.6 ± 0.5 kcal/mol

reactant: CN[PH:1]/N=C\[N:2](N)[CH3:3]
product: CN/[P:1]=N/C=[N:2]/N.[CH4:3]
bonds: broken P1–H4, N2–C3; formed C3–H4
barrier: 63.5 ± 0.6 kcal/mol
reaction energy: -0.7 ± 0.6 kcal/mol

reactant: C/[CH:4]=C/[O:3][CH:2](F)C(N)=[CH2:1]
product: C[CH:4](C=[O:3])[CH2:1]/C(N)=[CH:2]/F
bonds: broken C2–O3; formed C1–C4
barrier: 37.2 ± 0.7 kcal/mol
reaction energy: -9.8 ± 0.6 kcal/mol

reactant: C1=NO[CH:1]=[CH:2]S1.O[C:5]1(F)C(=[CH2:3])[O:4]1
product: O[C@@:5]1(F)C(=[O:4])[CH2:3][C@H:1]2ON=CS[C@H:2]21
bonds: broken O4–C5; formed C1–C3, C2–C5
barrier: 34.3 ± 0.8 kcal/mol
reaction energy: -72.3 ± 0.8 kcal/mol

reactant: C1=NO[CH:1]=[CH:2]S1.O[C:5]1(F)C(=[CH2:3])[O:4]1
product: O[C@@:5]1(F)C(=[O:4])[CH2:3][C@@H:2]2SC=NO[C@@H:1]21
bonds: broken O4–C5; formed C1–C5, C2–C3
barrier: 38.4 ± 2.2 kcal/mol
reaction energy: -68.3 ± 0.8 kcal/mol